[R]CC(=O)O with phosphaethene (addition): calculated barriers for 14 substituents R (gas phase, electronic energies; relative to separate molecules; lowest routes found; machine-learned potential)

R = carboxy: C=P.O=C(O)CC(=O)O → CPOC(=O)CC(=O)O

barrier, kJ/mol
C=P.CC(=O)OCC(=O)O → CPOC(=O)COC(C)=O: 55 ± 3
C=P.O=C(O)CS → CPOC(=O)CS: 51 ± 2
C#CCC(=O)O.C=P → C#CCC(=O)OPC: 54 ± 2
C=P.CSCC(=O)O → CPOC(=O)CSC: 57 ± 2
C=P.CC(=O)O → CPOC(C)=O: 53 ± 2
C=P.O=C(O)Cc1ccco1 → CPOC(=O)Cc1ccco1: 52 ± 3
C=P.CC(=O)CCC(=O)O → CPOC(=O)CCC(C)=O: 53 ± 3
C=P.O=C(O)CC1CC1 → CPOC(=O)CC1CC1: 52 ± 3
C=P.O=C(O)COC(F)(F)F → CPOC(=O)COC(F)(F)F: 56 ± 3
C=P.O=C(O)CC(=O)O → CPOC(=O)CC(=O)O: 57 ± 3
C=P.O=C(O)CO → CPOC(=O)CO: 58 ± 2
C=P.O=C(O)Cc1ccncc1 → CPOC(=O)Cc1ccncc1: 54 ± 4
C=P.CCC(=O)O → CCC(=O)OPC: 55 ± 2
C=P.O=C(O)Cc1ccc(F)cc1 → CPOC(=O)Cc1ccc(F)cc1: 52 ± 4